Easiest reactions found, calculated (electronic energies, gas phase; reactants and products apart; closed-shell steps only; from a machine-learned potential)

Reactions of CNC(C)(C)CF

| product | barrier (kcal/mol) | reaction energy (kcal/mol) | kind |
|---|---|---|---|
| C[NH2+]C(C)(C)[CH-]F | 69.6 ± 0.5 | 67.6 ± 0.5 | [1,3] hydrogen shift |
| CCC(C)(F)NC | 70.3 ± 0.5 | -10.3 ± 0.5 |  |
| C=C(C)CF.CN | 72.1 ± 0.5 | 20.7 ± 0.5 | loss of methylamine |
| CF.CN=C(C)C | 81.9 ± 2.1 | 18.2 ± 0.5 | loss of fluoromethane |
| CNC1(C)CC1.F | 85.2 ± 0.5 | 19.6 ± 0.5 | loss of hydrogen fluoride |
| CC1(C)CCN1.F | 92.0 ± 0.5 | 13.2 ± 0.5 | loss of hydrogen fluoride |
| C.C/N=C(\C)CF | 100.7 ± 0.5 | 15.0 ± 0.5 | loss of methane |
| CNC(F)C(C)C | 120.0 ± 0.6 | -7.2 ± 0.5 |  |

* * *

Reactions of CC(O)(O)[C@@H]1C[C@H](N)C1

| product | barrier (kcal/mol) | reaction energy (kcal/mol) | kind |
|---|---|---|---|
| CC(=O)[C@@H]1C[C@H](N)C1.O | 45.0 ± 0.6 | 8.5 ± 0.6 | loss of water |
| CC(O)(O)C1C=CC1.N | 67.2 ± 0.6 | 20.6 ± 0.6 | loss of ammonia |
| CC(O)=C1CC(N)C1.O | 71.5 ± 0.6 | 20.4 ± 0.6 | loss of water |
| C.N[C@@H]1C[C@H](C(=O)O)C1 | 80.5 ± 0.7 | -2.8 ± 0.6 | loss of methane |
| CC(CC=N)C(C)(O)O | 87.9 ± 0.7 | -5.8 ± 0.6 |  |
| C[C@]1(O)C[C@@H](N)C[C@H]1O | 91.6 ± 0.6 | -11.1 ± 0.6 |  |

* * *

Reactions of C=NP(C)CO.CC(CO)NS

| product | barrier (kcal/mol) | reaction energy (kcal/mol) | kind |
|---|---|---|---|
| CC(CO)NSCNP(C)CO | 28.6 ± 0.9 | -23.4 ± 0.8 | addition |

* * *

Reactions of BC/C=C(/SN)C(O)(F)Cl

| product | barrier (kcal/mol) | reaction energy (kcal/mol) | kind |
|---|---|---|---|
| BF.C=C/C(SN)=C(/O)Cl | 8.7 ± 0.7 | -16.5 ± 0.7 |  |
| BC/C=C(/SN)C(=O)F.Cl | 34.3 ± 0.7 | -1.4 ± 0.7 | loss of hydrogen chloride |